Isomers by computed energy, kJ/mol (electronic energies, gas phase; best shapes found; ±3 kJ/mol)

| isomer | energy |
|---|---|
| C[Si](C)(C)C#N | 0 |
| [C-]#[N+][Si](C)(C)C | 13 |
| [C-]#[N+]C[SiH](C)C | 172 |

| isomer | energy |
|---|---|
| C=C1CN=CC1(O)P(C)(N)=O | 0 |
| CP(ON)C1(C)CN=CC1=O | 237 |
| C=C1CN[C@H]2NOP(C)[C@@]12O | 271 |
| CP1ONC[C@H]2CN=C[C@@]21O | 274 |
| C=C1CN=CC1(O)P(C)ON | 307 |
| C=CC/N=C\C(=O)P(C)ON | 377 |
| C=C1CN=CC1(O)[PH]1(C)NO1 | 397 |